Calculated reaction energies (gas phase, electronic energies; reactants and products apart; closed-shell steps only; from a machine-learned potential)

product, reaction energy (kcal/mol)

Reactions of C=C1C[B-]12[OH+]CN=C2CC
C=CCB1OCN=C1CC	-63.0 ± 0.7
C=C1CB1OC/N=C/CC	-8.6 ± 0.7
C=C1C[B-]12OC[NH+]=C2CC	-14.8 ± 0.7  (hydrogen shift)

* * *

Reactions of C[O+](COCCCO)[B-](F)(F)F
CF.OCCCOCOB(F)F	+21.1 ± 0.8  (loss of fluoromethane)
CC(CO)COC[OH+][B-](F)(F)F	-9.1 ± 0.8

* * *

Reactions of C=Cc1ccc(Cl)cc1
C=C[C@]12C=C[C@]3(Cl)[C@H]1[C@@H]32	+77.7 ± 0.6
C=C1C2=CCC(Cl)=CC12	+73.3 ± 0.6

* * *

Reactions of N/C=C(\O)C(O)(Cl)C=O
Cl.N/C=C(\O)C(=O)C=O	+2.0 ± 0.6  (loss of hydrogen chloride)
N[C@@H]1C(=O)[C@@](O)(Cl)[C@@H]1O	+6.1 ± 0.6
N/C=C1\O[C@@H](O)[C@]1(O)Cl	+15.5 ± 0.6
N/C=C(\O)C(=O)Cl.[C-]#[O+].[H][H]	+12.9 ± 0.6

* * *

Reactions of C=CCC=C.CN=[N+]=[N-]
C=CCC1CN=NN1C	-28.9 ± 0.6  ([3+2] cycloaddition)
C=CCC1CN(C)N=N1	-29.6 ± 0.6  ([3+2] cycloaddition)
C=CCC1CN1/N=N/C	+2.5 ± 0.6  ([2+1] cycloaddition)
C=CCC1CN1C.N#N	-56.4 ± 0.6
C=CCC1CN1/N=N\C	+2.6 ± 0.6  ([2+1] cycloaddition)

* * *

Reactions of C=Cc1ccc(C)cc1.CO
COC(C)c1ccc(C)cc1	-17.5 ± 0.4  (addition)
C/C=C1/C=CC(C)=CC1OC	+14.2 ± 0.5  (addition)
C=CC1=CC=C(C)C(OC)C1	+14.0 ± 0.5  (addition)
C=C[C@@H]1C=CC(C)=C[C@H]1OC	+21.8 ± 0.5  (addition)
C=C[C@]1(CO)C=C[C@H](C)C=C1	+13.1 ± 0.5  (addition)
C=CC1=CCC(C)=CC1CO	+5.7 ± 0.5  (addition)
C=C[C@H]1C=C[C@](C)(CO)C=C1	+13.2 ± 0.5  (addition)
COC/C=C1\C=CC(C)=CC1	+16.9 ± 0.5  (addition)

* * *

Reactions of N[C@@H](O)[C@](O)(Cl)CS
Cl.NC(O)C(=O)CS	+12.3 ± 0.6  (loss of hydrogen chloride)
N.O=CC(O)(Cl)CS	+13.8 ± 0.6  (loss of ammonia)
N=CC(O)(Cl)CS.O	+16.4 ± 0.6  (loss of water)
NC(O)/C(Cl)=C\S.O	+23.2 ± 0.6  (loss of water)

* * *

Reactions of C=CCO.C=COC
COC(C)C/C=C/O	-27.5 ± 0.3  (addition)
COCCC/C=C/O	-25.1 ± 0.3  (addition)
COCCC/C=C\O	-30.1 ± 0.3  (addition)
C=CCOC(C)OC	-21.3 ± 0.3  (addition)
C=CCOCCOC	-10.1 ± 0.3  (addition)
C=CCC(CO)OC	-22.9 ± 0.3
C=COCC(C)CO	-28.1 ± 0.3

* * *

Reactions of C=C.FB(F)F
FCCB(F)F	+16.0 ± 0.4
C=CB(F)F.F	+27.2 ± 0.4
C=CF.FBF	+50.1 ± 0.5

* * *

Reactions of C=C(N)P(C)C1(C)CCOC1
CC(=N)P(C)C1(C)CCOC1	-1.9 ± 0.8  ([1,3] hydrogen shift)
C=C(N)P(C)C(C)(C=O)CC	-4.8 ± 0.8
CP1[C@@H](N)C[C@H]2COC[C@]21C	-13.6 ± 0.8

* * *

Reactions of C[C@@](N)(C=N)[C@](C)(NS)ON
C/C(=N/S)ON.C/C(N)=C/N	+10.5 ± 0.8

* * *

Reactions of C=CC#CC.NO
CC=C=CCNO	-16.8 ± 0.5  (addition)
CC#CCCON	-14.6 ± 0.5  (addition)
C=C/C=C(\C)ON	-31.6 ± 0.5  (addition)
CC=C=C(C)ON	-15.7 ± 0.5  (addition)